Loss of ketene, calculated barrier and reaction energy (electronic energies, gas phase; products apart, ions in contact; closed-shell steps only; machine-learned potential)

barrier, reaction energy in kcal/mol
CC(=O)OC1(C)OC1(C)C → C=C=O.CC1(C)OC1(C)O: 75.5 ± 0.4, 37.5 ± 0.4
CCC(CF)C(C)=O → C=C=O.CCCCF: 94.5 ± 0.6, 28.2 ± 0.6
COCC(C)(C)C(C)=O → C=C=O.COCC(C)C: 90.3 ± 0.4, 28.7 ± 0.4
CC(=O)CC=[N+](C)C → C=C=O.CC=[N+](C)C: 101.0 ± 0.6, 20.2 ± 0.6
C#COC1C=CC1 → C1=CC=C1.C=C=O: 49.1 ± 0.3, 19.7 ± 0.3